Easiest reactions found, calculated (gas phase, no zero-point energy; products apart; closed-shell steps only; machine-learned potential)

{"reactant": "BC(C)(C(C)=C=O)N(C)CS", "reactions_kj_mol": [{"product": "BC(C)(C(C)=C=O)[NH+](C)C[S-]", "barrier": 118, "reaction_energy": 75, "error": 3, "type": "[1,3] hydrogen shift"}]}
{"reactant": "OC1=C=CCC=N1", "reactions_kj_mol": [{"product": "O=C1C=CCC=N1", "barrier": 63, "reaction_energy": -234, "error": 2, "type": "[1,3] hydrogen shift"}, {"product": "C#C/C(O)=N\\C=C", "barrier": 80, "reaction_energy": -60, "error": 2, "type": "ring opening"}, {"product": "Oc1ccccn1", "barrier": 116, "reaction_energy": -335, "error": 2}, {"product": "N=CCC=C=C=O", "barrier": 155, "reaction_energy": -56, "error": 2}, {"product": "C#N.C=CC#CO", "barrier": 157, "reaction_energy": 44, "error": 2, "type": "retro-[4+2] cycloaddition"}, {"product": "OC1=NCCC#C1", "barrier": 216, "reaction_energy": 21, "error": 2, "type": "[1,5] hydrogen shift"}]}
{"reactant": "CC/C(=C/C#N)CBr", "reactions_kj_mol": [{"product": "C=C(CC)C(Br)C#N", "barrier": 218, "reaction_energy": 31, "error": 9, "type": "[1,3] shift of a group"}, {"product": "CC/C(C=C=N)=C\\Br", "barrier": 272, "reaction_energy": 108, "error": 2, "type": "[1,5] hydrogen shift"}, {"product": "CC/C(C=C=N)=C/Br", "barrier": 301, "reaction_energy": 106, "error": 2, "type": "[1,5] hydrogen shift"}, {"product": "C/C=C(\\CBr)CC#N", "barrier": 333, "reaction_energy": 7, "error": 2, "type": "[1,3] hydrogen shift"}, {"product": "CC/C(=C\\Br)CC#N", "barrier": 347, "reaction_energy": 16, "error": 2, "type": "[1,3] hydrogen shift"}, {"product": "CCC1(Br)C=C=NC1", "barrier": 391, "reaction_energy": 305, "error": 9}, {"product": "CCC(=C=C=N)CBr", "barrier": 454, "reaction_energy": 162, "error": 2}]}
{"reactant": "CCC(O)/C(C)=C(/N)O", "reactions_kj_mol": [{"product": "CCC(O)C(C)=C=O.N", "barrier": 177, "reaction_energy": 76, "error": 3, "type": "loss of ammonia"}, {"product": "CCC(O)/C(C)=C(/[NH-])[OH2+]", "barrier": 271, "reaction_energy": 243, "error": 3, "type": "[1,3] hydrogen shift"}, {"product": "CC[C@H](O)[C@H](C)C(=N)O", "barrier": 280, "reaction_energy": -31, "error": 3, "type": "[1,3] hydrogen shift"}, {"product": "C/C(=C\\O)C(N)O.C=C", "barrier": 292, "reaction_energy": 141, "error": 3, "type": "loss of ethylene"}, {"product": "C/C(C=O)=C(\\N)O.CC", "barrier": 312, "reaction_energy": 41, "error": 3, "type": "loss of ethane"}, {"product": "CC[C@H]1O[C@]1(C)[C@@H](N)O", "barrier": 350, "reaction_energy": 64, "error": 3}]}
{"reactant": "C/C=C(/CC#N)C1CC1", "reactions_kj_mol": [{"product": "C[C@H]1[C@@H](C#N)[C@H]1C1CC1", "barrier": 296, "reaction_energy": 24, "error": 3}, {"product": "C=C/C=C(\\CC)CC#N", "barrier": 377, "reaction_energy": -39, "error": 9}]}
{"reactant": "C#CC1C=NCC1", "reactions_kj_mol": [{"product": "C=C1[C@@H]2CC=N[C@H]12", "barrier": 236, "reaction_energy": 17, "error": 2}, {"product": "C#CC1[C]NCC1", "barrier": 325, "reaction_energy": 140, "error": 2, "type": "[1,2] hydrogen shift"}, {"product": "C=C1[C@@H]2C=NC[C@H]12", "barrier": 427, "reaction_energy": 13, "error": 2}]}
{"reactant": "CC/C=C(\\[SiH3])COC", "reactions_kj_mol": [{"product": "C=C([SiH3])CCC.C=O", "barrier": 199, "reaction_energy": 42, "error": 2, "type": "loss of formaldehyde"}, {"product": "CC[C@H]1[SiH2][C@@H]1COC", "barrier": 302, "reaction_energy": 39, "error": 9}, {"product": "CC/C=C1/COC[SiH2]1.[H][H]", "barrier": 356, "reaction_energy": 67, "error": 2, "type": "loss of hydrogen"}]}
{"reactant": "C=C/C(=C/NC)N(S)NC", "reactions_kj_mol": [{"product": "C=CC(/C=N/C)=N\\NC.S", "barrier": 50, "reaction_energy": -25, "error": 3, "type": "loss of hydrogen sulfide"}, {"product": "C=CC(/C=N/C)=N\\S.CN", "barrier": 143, "reaction_energy": -47, "error": 9, "type": "loss of methylamine"}, {"product": "C=CC(/C=N/C)N(S)NC", "barrier": 177, "reaction_energy": 18, "error": 3}]}
{"reactant": "CCC(C)([SiH2]Cl)C(N)N", "reactions_kj_mol": [{"product": "CCC(C)(C=N)[SiH2]Cl.N", "barrier": 235, "reaction_energy": 53, "error": 3, "type": "loss of ammonia"}, {"product": "CCC(C)[SiH2]Cl.N=CN", "barrier": 301, "reaction_energy": 44, "error": 3}]}
{"reactant": "C[BH2-]/[O+]=C(/C)C=N", "reactions_kj_mol": [{"product": "CBO/C(C)=C\\N", "barrier": 97, "reaction_energy": -174, "error": 2, "type": "[1,5] hydrogen shift"}, {"product": "CBOC1(C)CN1", "barrier": 128, "reaction_energy": -118, "error": 2}, {"product": "CBOC1(C)C=N1.[H][H]", "barrier": 196, "reaction_energy": 53, "error": 2, "type": "loss of hydrogen"}]}
{"reactant": "C=C1[C@H]2C[C@H](C)N1SN2", "reactions_kj_mol": [{"product": "C=CCC1NSNC1=C", "barrier": 302, "reaction_energy": 4, "error": 3}]}
{"reactant": "COC(O)N(C)SN", "reactions_kj_mol": [{"product": "CN(C=O)SN.CO", "barrier": 170, "reaction_energy": 11, "error": 2, "type": "loss of methanol"}, {"product": "CNSN.COC=O", "barrier": 182, "reaction_energy": 18, "error": 2}, {"product": "COC(O)[NH+](C)S[NH-]", "barrier": 220, "reaction_energy": 111, "error": 2, "type": "[1,3] hydrogen shift"}, {"product": "CNC(O)OC.N=S", "barrier": 222, "reaction_energy": 158, "error": 2}, {"product": "C=NC(O)OC.NS", "barrier": 250, "reaction_energy": 95, "error": 3}]}